Isomers by computed energy, kJ/mol (gas phase, no zero-point energy; best shapes found; from a machine-learned potential, ±3 kJ/mol)

| isomer | energy |
|---|---|
| CS(=O)(=O)CN(C=O)CCN | 0 |
| C=S(=O)(O)CN(C=O)CCN | 175 |
| CS(=O)(O)=CN(C=O)CCN | 180 |

| isomer | energy |
|---|---|
| C/C=C/CC(=O)F | 0 |
| C=CC(C)C(=O)F | 9 |
| C=C[C@@H]1C[C@@]1(O)F | 137 |

| isomer | energy |
|---|---|
| O=CC(F)(Cl)NO | 0 |
| O=NC(O)(F)CCl | 6 |
| O=NC(F)(Cl)CO | 45 |
| [O-]/[N+](CO)=C(\F)Cl | 66 |
| ON1OCC1(F)Cl | 162 |
| OC/C(F)=N\OCl | 170 |

| isomer | energy |
|---|---|
| C=C1NCC(O)N1 | 0 |
| C=C1NCC1NO | 251 |
| C[C@@]12NC[C@@H]1NO2 | 276 |
| C[C@@]12NC[C@@H]1N2O | 287 |

| isomer | energy |
|---|---|
| CC(=O)CN(C=O)CC1CCC1 | 0 |
| O=CN(/C=C\CO)CC1CCC1 | 63 |
| O=CN(CC1CCC1)CC1CO1 | 115 |

| isomer | energy |
|---|---|
| C[Si](C)(C)CN(C=O)CO | 0 |
| C[Si]1(C)CC(O)N(CO)C1 | 49 |
| C[Si](C)(C)CN1COC1O | 116 |

| isomer | energy |
|---|---|
| N[C@@H]1[C@H](Br)C=NC12CCC2 | 0 |
| N[C@@H]1C(Br)=CN[C@@H]2CC[C@H]12 | 20 |
| N/C(=C/C(N)Br)C1=CCC1 | 54 |
| N=C[C@@H](Br)[C@@H](N)C1=CCC1 | 84 |

| isomer | energy |
|---|---|
| C#C/C(N)=C1\C(=O)[C@@H](S)[C@H]1C | 0 |
| C#C/C(N)=C(/CC)C(=O)C=S | 6 |
| C#C/C(N)=C/C(C)C(=O)C=S | 7 |
| C[C@H]1C2=C(OC=C=C2N)[C@H]1S | 74 |

| isomer | energy |
|---|---|
| CCC(F)NCC(=O)NC | 0 |
| CNC(=O)CCC(F)NC | 10 |
| CN[C@@]1(O)CC[C@@H](F)NC1 | 39 |
| CCC(F)NC/C(O)=N/C | 67 |

| isomer | energy |
|---|---|
| O=CN1CCCC2(CCC2)C1 | 0 |
| C=CCN(C=O)CC1CCC1 | 105 |
| C=CCO/C=N/CC1CCC1 | 178 |